Computed reactions and their energies (electronic energies, gas phase; products apart; machine-learned potential, ±3 kJ/mol)

Reactant: CC[C@@H]1NOC=C[C@]1(C)N=N
Product: CCC1NOCC=C1C.N#N
Reaction energy: -215 kJ/mol